Calculated relative energies of isomers, kcal/mol (gas phase, electronic energies; best shapes found; ±0.2 kcal/mol)

C/[O+]=C/C(C)C  0.0
CC1CC[O+]1C  9.6
C[C@H]1[C@H](C)[O+]1C  14.6
COC[C+](C)C  18.1
C[CH+]CCOC  28.6